Loss of bromide, calculated (gas phase, electronic energies; relative to separate molecules; products in contact; closed-shell steps only; from a machine-learned potential, ±0.5 kcal/mol)

barrier, reaction energy in kcal/mol
Br.NCF → C=[NH2+].F.[Br-]: 8, -1
Br.NCC=O → C=O.C=[NH2+].[Br-]: 45, 14
Br.CC(=O)CN → C=[NH2+].CC=O.[Br-]: 50, 12
CO[C@](N)(O)[C@](C)(N)CBr → CCC(=[NH2+])C(N)(O)OC.[Br-]: 53, 8
Br.NCCO → C1C[NH2+]1.O.[Br-]: 38, 2
CCC#CCC(Br)SC → CCC#C/C=C\[SH+]C.[Br-]: 73, 36
Br.NCOC(F)(F)F → C=[NH2+].OC(F)(F)F.[Br-]: 9, -1
Br.C#CCN → C#C.C=[NH2+].[Br-]: 32, 13